[1,2] shift of a group, calculated (gas phase, electronic energies; closed-shell steps only)

barrier, reaction energy in kcal/mol
C=CSC#COC | C=C[S+]=C=C(C)[O-] | 61 ± 1 | -7 ± 1
N#CC1=CCCC1Br | [C-]#[N+]C1=CCCC1Br | 59 ± 1 | 23 ± 1
CP1CCC(=N)OC1 | C=P1(C)CCC(=N)O1 | 58 ± 1 | -4 ± 1
CN1[C]C=CC1 | CC1=NCC=C1 | 57 ± 1 | -43 ± 1
CCCP1NOCN1O | CCCP1(O)=NCON1 | 55 ± 2 | -50 ± 1